Computed reactions and their energies (gas phase, no zero-point energy; reactants and products apart; closed-shell steps only; ±0.6 kcal/mol)

From N/N=C/C#CSC#CF

| product | reaction energy (kcal/mol) |
|---|---|
| N.N#CC#CSC#CF | -16.9 |
| N=NCC#CSC#CF | +7.3 |
| N=NC=C=CSC#CF | +3.4 |

* * *

From C/N=C/CON.O=C1C2C(=O)N12

| product | reaction energy (kcal/mol) |
|---|---|
| C=N[C@@H](CON)O[C@@H]1[C@@H]2C(=O)N12 | -5.6 |